Computed reactions and their energies (electronic energies, gas phase; relative to separate molecules; products apart, ions in contact; machine-learned potential, ±0.5 kcal/mol)

From C=NOC(=O)CN
  C#N.NCC(=O)O   energy change -32.9 kcal/mol
  O=C1CNCNO1   energy change -0.2 kcal/mol
  C=N.[NH2+]=CC(=O)[O-]   energy change +3.8 kcal/mol
  C=NOC1(O)CN1   energy change +31.0 kcal/mol

From CS(=O)(=O)C=N.[CH2-][S+](C)C
  CS(=O)([O-])=C=N.C[S+](C)C   energy change +1.1 kcal/mol
  C[S+](C)CNC=S(C)(=O)[O-]   energy change -7.2 kcal/mol